Calculated reactions, lowest barriers found (gas phase, electronic energies; products apart; closed-shell steps only)

# C=COC(=O)CC(=O)OC
  CC=O.COC(=O)C=C=O   barrier 55.8 ± 0.4 kcal/mol, reaction energy 20.3 ± 0.4 kcal/mol  (loss of acetaldehyde)
  COC1=CC(=O)OCCO1   barrier 63.9 ± 0.4 kcal/mol, reaction energy 15.7 ± 0.4 kcal/mol
  C=COC(=O)/C=C(/O)OC   barrier 65.1 ± 0.4 kcal/mol, reaction energy 22.5 ± 0.4 kcal/mol  ([1,3] hydrogen shift)
  COCC1OC(=O)CC1=O   barrier 66.2 ± 0.4 kcal/mol, reaction energy 2.1 ± 0.4 kcal/mol
  C=CO/C(O)=C/C(=O)OC   barrier 69.0 ± 0.4 kcal/mol, reaction energy 8.1 ± 0.4 kcal/mol  ([1,3] hydrogen shift)

---

# CCC(C=C=S)(CO)NO
  CCC(/C=C/[S-])(CO)[NH+]=O   barrier 34.9 ± 0.7 kcal/mol, reaction energy 21.6 ± 2.1 kcal/mol  ([1,5] hydrogen shift)
  C=O.CC/C(=C/C=S)NO   barrier 56.3 ± 0.7 kcal/mol, reaction energy 6.2 ± 0.7 kcal/mol  (loss of formaldehyde)
  C=O.CC/C(=C\C=S)NO   barrier 58.2 ± 0.7 kcal/mol, reaction energy 10.9 ± 0.7 kcal/mol  (loss of formaldehyde)
  CCC(CO)(CC#[S+])[N-]O   barrier 66.3 ± 0.8 kcal/mol, reaction energy 41.1 ± 2.1 kcal/mol  ([1,3] hydrogen shift)
  CCC(O)(C=C=S)NCO   barrier 73.0 ± 0.7 kcal/mol, reaction energy -34.0 ± 0.7 kcal/mol
  CC[C@@]1(NO)CO[C@@H]1C=S   barrier 75.4 ± 0.7 kcal/mol, reaction energy 8.0 ± 0.7 kcal/mol

---

# CC(F)C1(O)CC1
  C=CC1(O)CC1.F   barrier 58.0 ± 0.5 kcal/mol, reaction energy 17.0 ± 0.5 kcal/mol  (loss of hydrogen fluoride)
  CCC(=O)C(C)F   barrier 68.0 ± 0.5 kcal/mol, reaction energy -19.4 ± 0.5 kcal/mol
  CC(F)C1=CC1.O   barrier 84.7 ± 0.5 kcal/mol, reaction energy 40.5 ± 0.5 kcal/mol  (loss of water)
  CC(F)=C1CC1.O   barrier 86.5 ± 0.5 kcal/mol, reaction energy 24.3 ± 0.5 kcal/mol  (loss of water)
  CC(O)(F)C1CC1   barrier 115.6 ± 0.5 kcal/mol, reaction energy -9.8 ± 0.5 kcal/mol

---

# C=C(Cl)C(C(C)C)P(C)F
  C/C(Cl)=C/C(C)C.C=PF   barrier 44.9 ± 0.7 kcal/mol, reaction energy 23.2 ± 0.7 kcal/mol
  C/C(Cl)=C/P(C)F.C=CC   barrier 58.0 ± 0.7 kcal/mol, reaction energy 21.1 ± 0.7 kcal/mol  (loss of propene)
  C/C(Cl)=C\P(C)F.C=CC   barrier 58.7 ± 0.7 kcal/mol, reaction energy 20.8 ± 0.7 kcal/mol  (loss of propene)
  C=C=C(C(C)C)P(C)F.Cl   barrier 62.2 ± 0.7 kcal/mol, reaction energy 25.7 ± 0.7 kcal/mol  (loss of hydrogen chloride)
  C=PC(C(=C)Cl)C(C)C.F   barrier 68.9 ± 0.7 kcal/mol, reaction energy 42.4 ± 0.7 kcal/mol  (loss of hydrogen fluoride)
  C#CC(C(C)C)P(C)F.Cl   barrier 71.2 ± 0.7 kcal/mol, reaction energy 28.5 ± 0.7 kcal/mol  (loss of hydrogen chloride)

---

# C=COC(=O)CC(C)=O
  CC1=CC(=O)OC(C)O1   barrier 52.3 ± 0.4 kcal/mol, reaction energy -13.6 ± 0.4 kcal/mol
  CC1=CC(=O)OCCO1   barrier 56.6 ± 0.4 kcal/mol, reaction energy 0.7 ± 0.4 kcal/mol
  CC(=O)C=C=O.CC=O   barrier 59.2 ± 0.4 kcal/mol, reaction energy 19.4 ± 0.4 kcal/mol  (loss of acetaldehyde)
  C#C.CC(=O)CC(=O)O   barrier 60.9 ± 0.4 kcal/mol, reaction energy 28.6 ± 0.4 kcal/mol  (loss of acetylene)
  C=COC(=O)/C=C(\C)O   barrier 61.5 ± 0.4 kcal/mol, reaction energy 4.5 ± 0.4 kcal/mol  ([1,3] hydrogen shift)
  C=C1CC(=O)OCCO1   barrier 63.9 ± 0.4 kcal/mol, reaction energy 8.9 ± 0.4 kcal/mol
  C=COC(=O)/C=C(/C)O   barrier 67.6 ± 0.4 kcal/mol, reaction energy -4.2 ± 0.4 kcal/mol  ([1,3] hydrogen shift)

---

# C=C1C=CN(NC)C1=N
  C=C1C=CN=C1N.C=N   barrier 51.9 ± 0.6 kcal/mol, reaction energy -0.4 ± 0.6 kcal/mol
  C=C1CC=NC1=N.C=N   barrier 53.2 ± 0.7 kcal/mol, reaction energy 2.2 ± 0.6 kcal/mol
  C=C(C#N)/C=C\NNC   barrier 73.8 ± 0.7 kcal/mol, reaction energy 7.7 ± 0.6 kcal/mol
  C=[NH+]n1ccc(C)c1[NH-]   barrier 87.8 ± 2.1 kcal/mol, reaction energy 32.6 ± 2.1 kcal/mol  (hydrogen shift)
  C=C/C=C\N(C#N)NC   barrier 102.2 ± 0.6 kcal/mol, reaction energy 20.8 ± 0.6 kcal/mol

---

# COCO/C(=C/C=[O+]/C)OC
  COCC1COCO/C1=[O+]\C   barrier 78.4 ± 0.5 kcal/mol, reaction energy -8.9 ± 0.4 kcal/mol

---

# CC/C=C/CSC(=S)S
  CC/C=C/CS.S=C=S   barrier 37.8 ± 0.6 kcal/mol, reaction energy 0.2 ± 0.6 kcal/mol
  C=CC(S)CC.S=C=S   barrier 41.4 ± 0.6 kcal/mol, reaction energy 0.6 ± 0.6 kcal/mol
  CCCC1CSC(=S)S1   barrier 42.7 ± 0.6 kcal/mol, reaction energy -21.1 ± 0.6 kcal/mol
  CCC1CCSC(=S)S1   barrier 45.9 ± 0.6 kcal/mol, reaction energy -16.7 ± 0.6 kcal/mol